Calculated reactions, lowest barriers found (gas phase, electronic energies; relative to separate molecules; from a machine-learned potential, ±0.03 eV)

Reactant: C#CC(=C)O.C#CCC(O)Cl
Product: C#CC(=O)CC(=C)CC(O)Cl
Barrier: 1.15 eV
Reaction energy: -1.93 eV

Reactant: C#CC(=C)O.C#CCC(O)Cl
Product: OC1=C=CC=C(CC(O)Cl)C1
Barrier: 1.45 eV
Reaction energy: -1.58 eV

Reactant: C#CC(=C)O.C#CCC(O)Cl
Product: C#CC[C@@H](Cl)O[C@](C)(O)C#C
Barrier: 1.87 eV
Reaction energy: -0.76 eV

Reactant: C#CC(=C)O.C#CCC(O)Cl
Product: C#CC[C@@H](Cl)OC[C@@H](O)C#C
Barrier: 2.84 eV
Reaction energy: -0.39 eV